Loss of hydrogen cyanide: 6 computed examples (gas phase, no zero-point energy; products apart; closed-shell steps only; from a machine-learned potential, ±2 kJ/mol)

reaction energy in kJ/mol
C#C[C@@H](N=C)[C@@H](C)OC → C#N.C=C=CC(C)OC: -4
C#CC(O)(C=N)N=N → C#C/C(O)=N\N.C#N: -18
C=NC(C)(N)N=N → C#N.C/C(N)=N/N: -44
C/N=C\C(C)C#N → C#N.CC=C=NC: 130
[BH3-]C(C#N)C=[NH2+] → B/C=C/N.C#N: 1
C#CC(O)(C=N)N=N → C#N.C=C=C(O)N=N: 11